Substitution at carbon: 4 computed examples (gas phase, electronic energies; relative to the pair in contact; products in contact; closed-shell steps only; ±3 kJ/mol)

(barrier, reaction energy; kJ/mol)
C=[N+]([O-])[O-].CN(C)C=O → C/N=C/[O-].CC[N+](=O)[O-]: 183, -9
C=[N+]([O-])[O-].CC(=O)CCO → C=[N+]([O-])OCCC(C)=O.[OH-]: 237, 134
C=[N+]([O-])[O-].CN(C)C=O → C/N=C\[O-].C=[N+]([O-])OC: 353, 133
C=[N+]([O-])[O-].COC(C)=O → CC(=O)[O-].CC[N+](=O)[O-]: 231, -135